Computed reactions and their energies (gas phase, electronic energies; reactants and products apart; closed-shell steps only; ±0.7 kcal/mol)

reactant: C(C=[CH2:4])=[CH2:3].C1NC1[CH:1]=[CH2:2]
product: C1=C[CH2:4][CH2:2][C@H:1]([C@H]2CN2)[CH2:3]1
bonds: formed C1–C3, C2–C4
reaction energy: -44 kcal/mol

reactant: C(C=[CH2:4])=[CH2:3].C=CC1[CH2:1][NH:2]1
product: C=CC1[CH2:1][CH2:3]C=C[CH2:4][NH:2]1
bonds: broken C1–N2; formed C1–C3, N2–C4
reaction energy: -42 kcal/mol

* * *

reactant: C(C=[CH2:4])=[CH2:3].c1c[cH:2][c:1](C2CN2)o1
product: C1=C[C@H:2]2[C@@:1]([C@@H]3CN3)(O1)[CH2:4]C=C[CH2:3]2
bonds: formed C1–C4, C2–C3
reaction energy: -24 kcal/mol

reactant: C=C[CH:2]=[CH2:3].c1coc(C2C[NH:1]2)c1
product: C=C[C@@H:2]([N:1]1C[C@H]1c1ccco1)[CH3:3]
bonds: broken N1–H4; formed N1–C2, H4–C3
reaction energy: -18 kcal/mol

reactant: C(C=[CH2:3])=[CH2:2].c1oc(C2CN2)c[cH:1]1
product: C(=C\[CH2:3][c:1]1coc(C2CN2)c1)/[CH3:2]
bonds: broken C1–H4; formed C1–C3, H4–C2
reaction energy: -24 kcal/mol

reactant: C(C=[CH2:3])=[CH2:2].c1c[cH:1]c(C2CN2)o1
product: C(=C\[CH2:3][c:1]1ccoc1C1CN1)/[CH3:2]
bonds: broken C1–H4; formed C1–C3, H4–C2
reaction energy: -24 kcal/mol

* * *

reactant: C(C=[CH2:4])=[CH2:3].O[C:1](C1CN1)=[O:2]
product: O[C@:1]1([C@@H]2CN2)[O:2][CH2:3]C=C[CH2:4]1
bonds: formed C1–C4, O2–C3
reaction energy: -7 kcal/mol

reactant: C=C[CH:2]=[CH2:3].O=C(O)C1C[NH:1]1
product: C=C[C@@H:2]([N:1]1C[C@H]1C(=O)O)[CH3:3]
bonds: broken N1–H4; formed N1–C2, H4–C3
reaction energy: -16 kcal/mol

reactant: C=C[CH:3]=[CH2:2].O=C(O)C1C[NH:1]1
product: C=C[CH2:3][CH2:2][N:1]1CC1C(=O)O
bonds: broken N1–H4; formed N1–C2, H4–C3
reaction energy: -14 kcal/mol

reactant: C(C=[CH2:3])=[CH2:2].O=C(O)C1N[CH2:1]1
product: O=C(O)[C@H]1N[C@H:1]1[CH2:2]/C=C\[CH3:3]
bonds: broken C1–H4; formed C1–C2, H4–C3
reaction energy: -23 kcal/mol

reactant: C=C[CH:3]=[CH2:2].O=C(O)C1N[CH2:1]1
product: C=C[CH2:3][CH2:2][C@H:1]1N[C@@H]1C(=O)O
bonds: broken C1–H4; formed C1–C2, H4–C3
reaction energy: -23 kcal/mol

* * *

reactant: C(C=[CH2:4])=[CH2:3].N[C:1](C1CN1)=[O:2]
product: N[C@:1]1([C@@H]2CN2)[O:2][CH2:4]C=C[CH2:3]1
bonds: formed C1–C3, O2–C4
reaction energy: -5 kcal/mol

reactant: C=C[CH:3]=[CH2:2].NC(=O)C1C[NH:1]1
product: C=C[C@H:3]([N:1]1C[C@@H]1C(N)=O)[CH3:2]
bonds: broken N1–H4; formed N1–C3, H4–C2
reaction energy: -20 kcal/mol

* * *

reactant: C1NC1[CH3:1].C=C[CH:2]=[CH2:3]
product: C=C[C@H:2]([CH2:1][C@H]1CN1)[CH3:3]
bonds: broken C1–H4; formed C1–C2, H4–C3
reaction energy: -20 kcal/mol

reactant: C(C=[CH2:3])=[CH2:2].C1NC1[CH3:1]
product: C(=C/[CH3:3])/[CH2:2][CH2:1]C1CN1
bonds: broken C1–H4; formed C1–C2, H4–C3
reaction energy: -22 kcal/mol

reactant: C(C=[CH2:3])=[CH2:2].C[CH:1]1CN1
product: C[C:1]1([CH2:3]/C=C\[CH3:2])CN1
bonds: broken C1–H4; formed C1–C3, H4–C2
reaction energy: -25 kcal/mol

reactant: C(C=[CH2:3])=[CH2:2].CC1N[CH2:1]1
product: C[C@H]1N[C@@H:1]1[CH2:2]/C=C\[CH3:3]
bonds: broken C1–H4; formed C1–C2, H4–C3
reaction energy: -24 kcal/mol

* * *

reactant: C(C=[CH2:3])=[CH2:2].CC(=O)CC1N[CH2:1]1
product: CC(=O)C[C@@H]1N[C@H:1]1[CH2:3]/C=C\[CH3:2]
bonds: broken C1–H4; formed C1–C3, H4–C2
reaction energy: -25 kcal/mol

reactant: C=CC=C.CC([CH2:1]C1CN1)=[O:2]
product: C/C(=[CH:1]\C1CN1)[OH:2].C=CC=C
bonds: broken C1–H3; formed O2–H3
reaction energy: 11 kcal/mol